Isomers by computed energy, kcal/mol (electronic energies, gas phase; best shapes found; from a machine-learned potential, ±0.6 kcal/mol)

CNC(=O)C(CO)N(C)O  0
C/N=C(\O)C(CO)N(C)O  13
CN[C@]1(O)OC[C@@H]1N(C)O  24

---

ClCC1C=COC=C1  0
C=C/C(=C\C=O)CCl  6
Cl[C@H]1OC=C[C@H]2C[C@H]21  10
ClCC1=C[C@H]2O[C@H]2C1  11
O=C[C@H]1C=C[C@H]1CCl  17

---

NCC(N)(CO)C(=S)S  0
NC1(CO)CNC1(S)S  14
NCC1(CO)NC1(S)S  21
NCC1(N)C[O+]=[SH2]=C1[S-]  59

---

CB1OCCC=C1C(=O)Cl  0
CB1OCC=C/C1=C(/O)Cl  14
CB1OCC=C/C1=C(\O)Cl  15
CB1OCCC=C=C(Cl)O1  20
CB1OCCC2OC(Cl)=C12  35
CB1[OH+]CC=C/C1=C(/[O-])Cl  46

---

O=P(O)(O)CCCCF  0
OP(O)(O)=CCCCF  44
OP1(O)(O)CC1CCF  58

---

O[C@H]1CCN[C@@H]1[SiH3]  0
[SiH3]C1NCCCO1  3
OCCC/N=C/[SiH3]  10
OCCCNC=[SiH2]  30

---

C/C(=C1/CC1F)C(Cl)Cl  0
C[C@]1(Cl)[C@H](Cl)[C@@]12C[C@H]2F  2
C[C@]1(Cl)C=C1C[C@@H](F)Cl  2
C[C@@H](F)C1=C(Cl)[C@]1(C)Cl  4
C[C@H](Cl)[C@H](Cl)C1=C[C@H]1F  4
C[C@](F)(Cl)[C@H](Cl)C1=CC1  9

---

C=NC(ON=O)c1ccncc1  0
O=[N+]([O-])C/N=C\c1ccncc1  2
[O-]/[N+](O)=C\N=C/c1ccncc1  10
O=[N+]([O-])/C=N\[C@@H]1[C@H]2C=CN=C[C@H]21  36

---

N=N[C@]1(O)CC[C@@H]1OCC=O  0
N=NC(=O)CCCOC1CO1  7
N=N[C@]1(O)CC[C@@H]1O[C@H]1CO1  16

---

COC(=O)CCCCC(=O)N=[N+]=[N-]  0
COC(=O)CCCC1NN=NC1=O  4
COC(=O)CCCCc1nnno1  14